Isomers, calculated energies in kcal/mol (gas phase, no zero-point energy; best shapes found; from a machine-learned potential)

[C-]#[N+]C1CCC(=O)SS1 < O=C1C[C@H]2C=N[C@H]2SS1 < O=C1C/C=C\N=C\SS1 < O=C1CC2(C=NC2)SS1 < OC1=C[C@H]2C=N[C@H]2SS1 < OC(=S)CC1C=NC1=S < O=C=C[C@H]1C=N[C@H]1SS
0.0, 1.2 ± 0.6, 3.3 ± 0.7, 4.0 ± 0.6, 15.8 ± 0.6, 19.7 ± 0.6, 29.4 ± 0.6

N=Cc1nc(O)cs1 < N#CC1NC(O)=CS1 < N#C/C=[NH+]\C(O)=C/[S-] < N=CC#[N+]/C(O)=C/[S-] < OC1(C=S)N=C=CN1
0.0, 18.7 ± 2.1, 34.4 ± 2.1, 61.9 ± 2.1, 87.2 ± 2.1